Computed reactant, transition state and product (gas phase, no zero-point energy; machine-learned potential, ±2 kcal/mol)

CC(C)(O)CN=S → C=NS.CC(C)=O (loss of acetone)

Start (Å)
C -0.2 -0.5 1.6
C 0.2 -0.2 0.1
C -0.2 -1.3 -0.8
O 1.6 0.1 0.1
C -0.6 1.1 -0.2
N -0.1 1.6 -1.6
S 0.4 3.0 -1.7
H 0.3 -1.4 1.9
H 0.1 0.3 2.3
H -1.2 -0.7 1.7
H -1.2 -1.5 -0.7
H 0.1 -1.1 -1.8
H 0.4 -2.2 -0.5
H 1.9 0.2 -0.8
H -0.4 1.9 0.5
H -1.6 0.9 -0.3

Saddle point (Å), 27 kcal/mol above the start
C -0.1 -0.7 1.6
C 0.4 -0.3 0.2
C 0.1 -1.2 -1.0
O 1.5 0.3 0.1
C -1.0 1.3 -0.1
N -0.7 1.5 -1.4
S 0.7 2.3 -1.8
H 0.5 -1.5 1.9
H 0.1 0.1 2.2
H -1.1 -1.0 1.6
H -1.0 -1.5 -0.9
H 0.3 -0.8 -1.9
H 0.7 -2.2 -0.8
H 1.5 1.0 -0.7
H -0.5 1.9 0.7
H -2.0 0.9 0.1

Product (Å), -6 kcal/mol from the start
C -0.1 -1.2 1.3
C 0.8 -0.6 0.3
C 1.0 -1.4 -1.0
O 1.4 0.4 0.5
C -1.5 1.8 0.3
N -1.7 1.7 -0.9
S -0.4 2.0 -2.0
H 0.2 -2.2 1.6
H -0.3 -0.5 2.1
H -1.1 -1.4 0.8
H 0.1 -1.3 -1.6
H 1.8 -0.9 -1.6
H 1.3 -2.4 -0.8
H 0.6 2.2 -1.1
H -0.6 2.1 0.8
H -2.4 1.6 1.0

Bond lengths, start to saddle to product (Å; atoms in order): C2-C5 1.54, 2.22, 3.40; O4-H14 0.96, 1.08, 2.56; S7-H14 3.31, 1.80, 1.35